Computed reactions, easiest found (electronic energies, gas phase; reactants and products apart; closed-shell steps only)

# CS.OC/C=C/CCl

| product | barrier (kJ/mol) | reaction energy (kJ/mol) |
|---|---|---|
| CSC(CO)CCCl | 174 ± 2 | -110 ± 2 |
| CSC(CCl)CCO | 178 ± 2 | -101 ± 2 |
| OCC(CS)CCCl | 359 ± 2 | -104 ± 2 |

---

# C/N=C(/N)S.CO/C=C\N=S

| product | barrier (kJ/mol) | reaction energy (kJ/mol) |
|---|---|---|
| C/N=C(/N)SC(/C=N\S)OC | 59 ± 9 | -121 ± 9 |
| COC(CN=S)N(C)C(N)=S | 116 ± 9 | -110 ± 9 |
| COC(/C=N\S)C/N=C(/N)S | 178 ± 9 | -142 ± 9 |
| C/N=C(\S)NS/N=C/COC | 195 ± 9 | -92 ± 9 |

---

# CC(C)(Br)C#CO

| product | barrier (kJ/mol) | reaction energy (kJ/mol) |
|---|---|---|
| Br.CC(C)=C=C=O | 141 ± 2 | -2 ± 2 |
| Br.C=C(C)C#CO | 175 ± 2 | 77 ± 2 |
| CC(C)(Br)C=C=O | 258 ± 2 | -134 ± 2 |
| CC(C#CO)CBr | 260 ± 2 | 5 ± 2 |

---

# C[O+](C1CO1)C(C)(C)C

| product | barrier (kJ/mol) | reaction energy (kJ/mol) |
|---|---|---|
| CC(C)C[O+](C)C1CO1 | 133 ± 2 | 23 ± 2 |
| CC(=O)[O+](C)C(C)(C)C | 244 ± 8 | -142 ± 2 |
| C[O+](CC=O)C(C)(C)C | 297 ± 9 | -69 ± 2 |

---

# O=CO.OB(O)/C=C/CCl

| product | barrier (kJ/mol) | reaction energy (kJ/mol) |
|---|---|---|
| O=COC(CCl)CB(O)O | 136 ± 3 | -66 ± 3 |
| O=COC(CCCl)B(O)O | 142 ± 3 | -59 ± 3 |
| OB(/C=C/CCl)OC(O)O | 178 ± 3 | 6 ± 3 |
| OB(O)C(/C=C/Cl)C(O)O | 186 ± 3 | 7 ± 3 |
| OCOC(/C=C/Cl)B(O)O | 240 ± 3 | 58 ± 3 |
| O=C[C@@H](B(O)O)[C@@H](O)CCl | 247 ± 3 | -18 ± 3 |
| OCOC(/C=C\Cl)B(O)O | 249 ± 3 | 58 ± 3 |

---

# C=CO.[SiH3]/C=C/CCl

| product | barrier (kJ/mol) | reaction energy (kJ/mol) |
|---|---|---|
| O=CCC(C[SiH3])CCl | 106 ± 2 | -135 ± 2 |
| O=CCC([SiH3])CCCl | 117 ± 2 | -124 ± 2 |
| OCCC([SiH3])/C=C\Cl | 171 ± 2 | -84 ± 2 |
| C[C@@H](O)[C@H](C=[SiH2])CCl | 176 ± 2 | -20 ± 2 |
| C=COC(C[SiH3])CCl | 200 ± 2 | -67 ± 2 |

---

# ClC/C=C/C1CO1.O=CO

| product | barrier (kJ/mol) | reaction energy (kJ/mol) |
|---|---|---|
| O=CO[C@@H](CCCl)[C@H]1CO1 | 157 ± 3 | -68 ± 3 |
| O=CO[C@@H](CCCl)[C@@H]1CO1 | 158 ± 3 | -62 ± 3 |
| O=CO[C@@H](CCl)C[C@@H]1CO1 | 163 ± 3 | -65 ± 3 |
| O=COCC(O)/C=C/CCl | 174 ± 3 | -107 ± 3 |
| OC(O)[C@@H](/C=C/Cl)[C@@H]1CO1 | 191 ± 3 | 1 ± 3 |
| OCO[C@@H](/C=C/Cl)[C@H]1CO1 | 246 ± 3 | 46 ± 3 |

---

# Fc1nsos[nH]c1=S.N#C/C(F)=C\S

| product | barrier (kJ/mol) | reaction energy (kJ/mol) |
|---|---|---|
| N=C(Sc1nsosnc1F)/C(F)=C\S | 67 ± 4 | -34 ± 5 |

---

# NC(F)OC=O.ONc1cnnnc1Cl

| product | barrier (kJ/mol) | reaction energy (kJ/mol) |
|---|---|---|
| N[C@@H](F)O[C@H](O)N(O)c1cnnnc1Cl | 168 ± 4 | -8 ± 4 |
| N[C@@H](F)O[C@H](O)[C@H]1N=NN=C(Cl)/C1=N/O | 179 ± 4 | 45 ± 4 |

---

# C[C@@]1(S)[C@H]2NC[C@]21S

| product | barrier (kJ/mol) | reaction energy (kJ/mol) |
|---|---|---|
| C=C(S)C(C)(S)C=N | 107 ± 9 | -103 ± 2 |
| CC1NCC(S)=C1S | 169 ± 2 | -150 ± 2 |
| C/C(S)=C\NCC=S | 232 ± 2 | -72 ± 2 |

---

# CN1CCC1=C=C(F)Cl

| product | barrier (kJ/mol) | reaction energy (kJ/mol) |
|---|---|---|
| CN1CC=C1C#CCl.F | 214 ± 3 | 93 ± 3 |
| C=NCCC#CC(F)Cl | 216 ± 3 | -28 ± 3 |
| CN1CCC#CC1(F)Cl | 356 ± 3 | 52 ± 3 |

---

# COC#CCC(C)COCO

| product | barrier (kJ/mol) | reaction energy (kJ/mol) |
|---|---|---|
| C=O.COC#CCC(C)CO | 203 ± 2 | 72 ± 2 |
| C=C=COC.C=CCOCO | 252 ± 2 | 84 ± 2 |